Isomers by computed energy, kcal/mol (gas phase, no zero-point energy; best shapes found; ±0.4 kcal/mol)

CCCC(=O)/C(O)=C/O < CCC/C(O)=C(\O)C=O < CC/C=C(O)/C(O)=C/O < C/C=C\C(O)=C(\O)CO < CC[C@@H]1C(O)=C(O)[C@H]1O
0.0, 4.7, 17.4, 19.8, 27.9